Calculated relative energies of isomers, kcal/mol (gas phase, no zero-point energy; best shapes found)

isomer,energy
CS(=O)CC(=O)OCC#N,0.0
C[S+](O)/C=C(\[O-])OCC#N,12.8 ± 0.7
[CH2-][S+](C)OC(=O)OCC#N,16.4 ± 0.7
C[S+]1C=C([O-])OCC(=N)O1,27.9 ± 0.7
[CH2-][S+](O)CC(=O)OCC#N,28.0 ± 0.7
C[S+](O)CC(=O)O[CH-]C#N,46.8 ± 0.7

isomer,energy
O=C=CC1(S)CCCC1,0.0
O/C=C1/SC12CCCC2,13.2 ± 0.6
OC#CC1(S)CCCC1,31.0 ± 0.6
CCCCC(=S)C#CO,38.6 ± 0.6
[OH+]=C=CC1([S-])CCCC1,71.3 ± 2.1

isomer,energy
O=C(O)Cc1ccc(C(F)F)o1,0.0
O=C(O)/C=C1/C=CC(C(F)F)O1,8.9 ± 0.8
O=C(O)CC(=O)/C=C\C=C(F)F,15.5 ± 0.8
O[C@@H]1C=C2OC(C(F)F)=C[C@@H]2O1,47.3 ± 0.8

isomer,energy
C=C(S)C(=S)Br,0.0
S=C1CC1(S)Br,22.5 ± 0.5
S[C@@]12C[C@@]1(Br)S2,29.9 ± 0.5
S[C@@]12C[C@]1(Br)S2,29.9 ± 0.5
SC1=C(SBr)C1,31.5 ± 0.5
C=C([S-])C(=[SH+])Br,33.2 ± 2.0